Calculated relative energies of isomers, kcal/mol (electronic energies, gas phase; best shapes found; machine-learned potential, ±0.8 kcal/mol)

isomer,energy
CSC(=N)/C(S)=C(/F)C(C)=O,0
CSC1NOC(C)=C(F)C1=S,37
CSC1=C(S)C(F)=C(C)ON1,43